Computed reactions and their energies (electronic energies, gas phase; relative to separate molecules; products apart, ions in contact; closed-shell steps only; ±0.7 kcal/mol)

{"reactant": "C[C@]1(C#CCl)C(=O)[C@@H]2N[C@@H]21", "reactions_kcal_mol": [{"product": "C/C(C#CCl)=C\\NC=C=O", "reaction_energy": -7}, {"product": "CC1(C#CCl)C=[NH+]C=C1[O-]", "reaction_energy": -12, "type": "ring opening"}, {"product": "CC1=C=C(Cl)C(C=N)C1=O", "reaction_energy": -6}, {"product": "C/C(C#CCl)=C\\N=C\\C=O", "reaction_energy": -19}]}
{"reactant": "C=CC=C.COCCS(=O)(=O)Cl", "reactions_kcal_mol": [{"product": "C=CC1CS(=O)(Cl)(CCOC)O1", "reaction_energy": 24, "type": "[2+2] cycloaddition"}, {"product": "C=CCCOS(=O)(Cl)=CCOC", "reaction_energy": 32, "type": "addition"}, {"product": "C=C=CCS(=O)(O)(Cl)CCOC", "reaction_energy": 51, "type": "addition"}, {"product": "C=C/C=C/S(=O)(=[OH+])CCOC.[Cl-]", "reaction_energy": 35}]}
{"reactant": "COC(=O)CN(C)C(=O)CN", "reactions_kcal_mol": [{"product": "CO/C(O)=C\\N(C)C(=O)CN", "reaction_energy": 29, "type": "[1,3] hydrogen shift"}, {"product": "COC(=O)NCC(=O)N(C)C", "reaction_energy": -10}, {"product": "COCN(C)C(=O)CN.[C-]#[O+]", "reaction_energy": 22, "type": "loss of carbon monoxide"}, {"product": "C.COC(=O)/C=N\\C(=O)CN", "reaction_energy": 21, "type": "loss of methane"}, {"product": "C=NCC(=O)OC.NC[C]O", "reaction_energy": 87}, {"product": "C=O.CN(C[C]O)C(=O)CN", "reaction_energy": 86, "type": "loss of formaldehyde"}]}
{"reactant": "CO[C@@]12C[C@@H](C1)ON2C", "reactions_kcal_mol": [{"product": "C=CON(C)C(=C)OC", "reaction_energy": 2}]}
{"reactant": "C/C(S)=C/Cl.CC(O)O", "reactions_kcal_mol": [{"product": "C[C@H](O)O[C@@](C)(S)CCl", "reaction_energy": -14, "type": "addition"}, {"product": "C[C@H](O)O[C@H](Cl)[C@H](C)S", "reaction_energy": -16, "type": "addition"}]}
{"reactant": "C=C(CCN)N(O)[SiH3]", "reactions_kcal_mol": [{"product": "NCC/C(C[SiH3])=N\\O", "reaction_energy": -5, "type": "[1,3] shift of a group"}, {"product": "C=C(CCN)N[SiH2]O", "reaction_energy": -83}, {"product": "C=C(C)N(O)[SiH3].C=N", "reaction_energy": 21}, {"product": "CC1(N(O)[SiH3])CCN1", "reaction_energy": 6}]}
{"reactant": "CC#CCN(C)C(=O)CC1CC1", "reactions_kcal_mol": [{"product": "C=C=CC.C=NC(=O)CC1CC1", "reaction_energy": 27}, {"product": "CC#CCN(C)C(=O)/C=C/CC", "reaction_energy": -8}, {"product": "C=NCC#CC.O[C]CC1CC1", "reaction_energy": 90}]}
{"reactant": "N=C(Cl)CF.O=[N+]=C=C[O-]", "reactions_kcal_mol": [{"product": "O=CC1=NOC(Cl)(CF)N1", "reaction_energy": -48, "type": "[3+2] cycloaddition"}, {"product": "O=NC(=C/[O-])/[NH+]=C(\\Cl)CF", "reaction_energy": -9, "type": "addition"}, {"product": "O=C/N=C(\\Cl)CF.[C-]#[N+]O", "reaction_energy": 13}, {"product": "N=C(Cl)C(F)/C(=C\\O)N=O", "reaction_energy": -21, "type": "addition"}]}
{"reactant": "CCO/C=C1/CP1", "reactions_kcal_mol": [{"product": "CCO[C@H]1[C@@H]2CP21", "reaction_energy": -4}, {"product": "C=C.O=CC1CP1", "reaction_energy": 0, "type": "loss of ethylene"}, {"product": "C#CCPOCC", "reaction_energy": -6}, {"product": "CCC1(C=O)CP1", "reaction_energy": -29, "type": "[1,3] shift of a group"}, {"product": "C=C.O/C=C1/CP1", "reaction_energy": 18, "type": "loss of ethylene"}]}
{"reactant": "O=S1(=O)CCC=C1O", "reactions_kcal_mol": [{"product": "O=S1(O)=CCC=C1O", "reaction_energy": 45, "type": "[1,3] hydrogen shift"}, {"product": "O=S1(O)=C(O)C=CC1", "reaction_energy": 52, "type": "[1,5] hydrogen shift"}, {"product": "O=S1(=O)[C@H]2CC[C@]21O", "reaction_energy": 38}]}
{"reactant": "C#CCCS(=O)(=O)Cl.C=COC", "reactions_kcal_mol": [{"product": "COC(C)C=C=CCS(=O)(=O)Cl", "reaction_energy": -24, "type": "addition"}, {"product": "C#CCC=S(=O)(Cl)OC(C)OC", "reaction_energy": 24, "type": "addition"}, {"product": "C#CCC=S(=O)(Cl)OCCOC", "reaction_energy": 36, "type": "addition"}]}
{"reactant": "CC1(O)CC(O)=CN1", "reactions_kcal_mol": [{"product": "CC(=O)CC(O)C=N", "reaction_energy": -2}, {"product": "CC1=NC=C(O)C1.O", "reaction_energy": 7, "type": "loss of water"}, {"product": "C=C1CC(O)=CN1.O", "reaction_energy": 17, "type": "loss of water"}, {"product": "CC(=O)N/C=C(\\C)O", "reaction_energy": -12}, {"product": "CC(C)(O)NC=C=O", "reaction_energy": 14}]}